Reactions found by calculation (electronic energies, gas phase; reactants and products apart; closed-shell steps only)

reactant: O=[C:2](/C=[C:3](\O)[SiH3])[CH2:1]c1ccnc[cH:4]1
product: O=[C:2]=C[C@@:3](O)([SiH3])[C@@H:4]1C=NC=CC1=[CH2:1]
bonds: broken C1-C2; formed C3-C4
barrier: 66 ± 1 kcal/mol
reaction energy: 53 ± 1 kcal/mol

reactant: O/C([SiH3])=C\C([CH2:1]c1ccncc1)=[O:2]
product: O/C([SiH3])=C\C(=[CH:1]/c1ccncc1)[OH:2]
bonds: broken C1-H3; formed O2-H3
barrier: 72 ± 1 kcal/mol
reaction energy: 13 ± 1 kcal/mol

reactant: O=C(C[c:3]1ccnc[cH:4]1)/[CH:1]=C(/[SiH3])[OH:2]
product: O=C1C[C@@H:3]2C=CN=C[C@H:4]2[C@H:1]1C([SiH3])=[O:2]
bonds: broken O2-H5; formed C1-C4, C3-H5
barrier: 75 ± 1 kcal/mol
reaction energy: 26 ± 1 kcal/mol

reactant: O=C(O)CC(/C=C\[OH:2])=[O:1]
product: O=C(O)C/C(=C/C=[O:2])[OH:1]
bonds: broken O2-H3; formed O1-H3
barrier: 5 ± 1 kcal/mol
reaction energy: 1 ± 1 kcal/mol

reactant: O=[C:3]([CH2:1]C(/C=C\O)=[O:2])[OH:4]
product: O/C=C\C(=[CH2:1])[OH:2].O=[C:3]=[O:4]
bonds: broken C1-C3, O4-H5; formed O2-H5
barrier: 27 ± 1 kcal/mol
reaction energy: 9 ± 1 kcal/mol

reactant: O=C(O)[CH2:1]C(/C=C\O)=[O:2]
product: O=C(O)/[CH:1]=C(/C=C\O)[OH:2]
bonds: broken C1-H3; formed O2-H3
barrier: 60 ± 1 kcal/mol
reaction energy: 0 ± 1 kcal/mol

reactant: O=C(CC(=O)[OH:3])/[CH:1]=[CH:2]\O
product: O=C1CC(=O)[O:3][CH:2](O)[CH2:1]1
bonds: broken O3-H4; formed C1-H4, C2-O3
barrier: 68 ± 1 kcal/mol
reaction energy: 0 ± 1 kcal/mol

reactant: O=C(O)CC(=[O:1])/[CH:2]=C\O
product: O=C(O)CC([OH:1])=[C:2]=CO
bonds: broken C2-H3; formed O1-H3
barrier: 78 ± 1 kcal/mol
reaction energy: 35 ± 1 kcal/mol

reactant: O[C@H]1BC[C@:1]([OH:2])([F:3])[C@@H]1Br
product: O[C@H]1BC[C:1](=[O:2])[C@@H]1Br.[FH:3]
bonds: broken C1-F3, O2-H4; formed F3-H4
barrier: 44 ± 1 kcal/mol
reaction energy: 9 ± 1 kcal/mol

reactant: O[C@H]1B[CH2:1][C@@:2](F)([OH:3])[C@@H]1Br
product: O[C@@H](B[CH3:1])[C@@H](Br)[C:2](F)=[O:3]
bonds: broken C1-C2, O3-H4; formed C1-H4
barrier: 81 ± 1 kcal/mol
reaction energy: -1 ± 1 kcal/mol

reactant: O[C@H]1BC[C@@:1](F)([OH:2])[C@@H:3]1Br
product: OC(BC[C:1](F)=[O:2])[CH2:3]Br
bonds: broken C1-C3, O2-H4; formed C3-H4
barrier: 81 ± 1 kcal/mol
reaction energy: -5 ± 1 kcal/mol

reactant: O/C=C/[C:1](CCC[OH:3])=[O:2]
product: O/C=C/[C:1]1([OH:2])CCC[O:3]1
bonds: broken O3-H4; formed C1-O3, O2-H4
barrier: 39 ± 1 kcal/mol
reaction energy: 0 ± 1 kcal/mol

reactant: O=C(CCC[OH:3])/[CH:1]=[CH:2]/O
product: O=C1CCC[O:3][CH:2](O)[CH2:1]1
bonds: broken O3-H4; formed C1-H4, C2-O3
barrier: 52 ± 1 kcal/mol
reaction energy: -10 ± 1 kcal/mol

reactant: O=C(CCCO)/[CH:1]=C/[OH:2]
product: O=C(CCCO)[CH2:1]C=[O:2]
bonds: broken O2-H3; formed C1-H3
barrier: 64 ± 1 kcal/mol
reaction energy: -1 ± 1 kcal/mol

reactant: O/[CH:2]=C/C(CC[CH2:3]O)=[O:1]
product: O[CH2:2]/C=C1/CC[CH:3](O)[O:1]1
bonds: broken C3-H4; formed O1-C3, C2-H4
barrier: 78 ± 2 kcal/mol
reaction energy: 1 ± 1 kcal/mol

reactant: O=C(/C=C/O)C[CH2:1][CH2:2][OH:3]
product: O=C(/C=C/O)C[CH3:1].[CH2:2]=[O:3]
bonds: broken C1-C2, O3-H4; formed C1-H4
barrier: 95 ± 1 kcal/mol
reaction energy: 20 ± 1 kcal/mol

reactant: C=C[C:2](=C=[CH2:1])[CH:3](C)/C=[CH:4]/C
product: C=C[C:2]#C[CH2:1][CH:4](C)/C=[CH:3]\C
bonds: broken C2-C3; formed C1-C4
barrier: 38 ± 1 kcal/mol
reaction energy: 0 ± 1 kcal/mol

reactant: C=C[C:2](C(C)/[CH:3]=C/[CH3:4])=[C:1]=C
product: C=C[C:2]1([CH:1]=C)[C@H](C)[C@@H:3]1C=[CH2:4]
bonds: broken C4-H5; formed C1-H5, C2-C3
barrier: 55 ± 1 kcal/mol
reaction energy: 0 ± 1 kcal/mol

reactant: C1OC12C(=[CH2:3])[NH:4]2.CON=[C:2]=[N:1]C
product: CO/N=[C:2](/[NH:1]C)[CH2:3]C1=[N:4]C12CO2
bonds: broken N4-H5; formed N1-H5, C2-C3
barrier: 19 ± 1 kcal/mol
reaction energy: -45 ± 1 kcal/mol

reactant: C1OC12N[C:4]2=[CH2:3].CON=[C:2]=N[CH3:1]
product: CO/N=[C:2](/N=[CH2:1])[CH2:3][C@H:4]1N[C@]12CO2
bonds: broken C1-H5; formed C2-C3, H5-C4
barrier: 27 ± 1 kcal/mol
reaction energy: -45 ± 1 kcal/mol

reactant: CC/C(=C/C(CC(C)=O)=[O:1])[OH:2]
product: CCC(/C=C(/CC(C)=O)[OH:1])=[O:2]
bonds: broken O2-H3; formed O1-H3
barrier: 4 ± 1 kcal/mol
reaction energy: 1 ± 1 kcal/mol

reactant: O=C(O)CC(/C=C(/c1ccco1)[OH:2])=[O:1]
product: O=C(O)C/C(=C/C(c1ccco1)=[O:2])[OH:1]
bonds: broken O2-H3; formed O1-H3
barrier: 3 ± 1 kcal/mol
reaction energy: 0 ± 1 kcal/mol

reactant: O=C(CC(=O)[OH:3])/[CH:1]=[C:2](\O)c1ccco1
product: O=C1CC(=O)[O:3][C:2](O)(c2ccco2)[CH2:1]1
bonds: broken O3-H4; formed C1-H4, C2-O3
barrier: 60 ± 1 kcal/mol
reaction energy: 6 ± 1 kcal/mol

reactant: O=C(O)CC(=O)/[CH:1]=C(/c1ccco1)[OH:2]
product: O=C(O)CC(=O)[CH2:1]C(c1ccco1)=[O:2]
bonds: broken O2-H3; formed C1-H3
barrier: 65 ± 1 kcal/mol
reaction energy: 4 ± 1 kcal/mol